Calculated reactions, lowest barriers found (electronic energies, gas phase; from a machine-learned potential, ±0.6 kcal/mol)

{"reactant": "CC/C(NC)=C(/O)NC", "reactions_kcal_mol": [{"product": "CC/C(NC)=C(/[O-])[NH2+]C", "reaction_energy": 23.0, "barrier": 40.9, "type": "[1,3] hydrogen shift"}, {"product": "CCC(NC)/C(O)=N/C", "reaction_energy": -7.9, "barrier": 68.8, "type": "[1,3] hydrogen shift"}]}